Isomers by computed energy, kcal/mol (electronic energies, gas phase; best shapes found; ±0.5 kcal/mol)

isomer,energy
C=C[SiH2]C=C=O,0.0
C1=[O+]C[C@H]2[SiH-][C@H]12,33.7
[C]1OC[C@H]2[SiH2][C@@H]12,59.7

---

isomer,energy
CC1(C)CCC(C)(F)C(=O)C1,0.0
CC1(C)C=C(O)C(C)(F)CC1,9.9
CCC(C)(F)C(=O)C=C(C)C,17.5
C=C(C)CCC(C)(F)C(=C)O,32.4

---

isomer,energy
C[C@H]1CC[C@H](N)O1,0.0
CCC(C)OC=N,5.5
CC(O)CCC=N,9.7
C/C=C/CC(N)O,10.1
C/C=C\CC(N)O,11.7
CC(O)C/C=C\N,12.0
C=CCCC(N)O,13.9

---

isomer,energy
C[Si](C)(C)C(C#N)CO,0.0
C[Si](C)(C)C(O)CC#N,4.5
C[Si](C)(C)C1CC(=N)O1,17.5
C[Si](C)(C)C(O)C=C=N,33.0
C[Si](C)(C)C1C[C]NO1,71.2